Calculated reactions, lowest barriers found (gas phase, electronic energies; reactants and products apart; ±3 kJ/mol)

C#[N+][O-].COCOCc1ccc(C#N)cc1
→ COCOCc1ccc(-c2ncno2)cc1: barrier 75 kJ/mol, ΔE = -231 kJ/mol  ([3+2] cycloaddition)

C#[N+][O-].COCOCS(C)=O
→ C=O.CSO.[C-]#[N+]OCOC: barrier 185 kJ/mol, ΔE = +111 kJ/mol  (loss of formaldehyde)
→ C#N.COCOCS(C)(=O)=O: barrier 213 kJ/mol, ΔE = -267 kJ/mol  (substitution at oxygen)
→ C#N.COCOC(O)S(C)=O: barrier 300 kJ/mol, ΔE = -225 kJ/mol

C#[N+][O-].COCOC[Si](C)(C)C
→ COC(/C=N\O)OC[Si](C)(C)C: barrier 223 kJ/mol, ΔE = -135 kJ/mol  (addition)
→ C[Si](C)(C)COCOC/C=N\O: barrier 235 kJ/mol, ΔE = -131 kJ/mol  (addition)